Easiest reactions found, calculated (gas phase, no zero-point energy; products apart, ions in contact; from a machine-learned potential, ±3 kJ/mol)

Start: C[C@@H](N)[C@@](C)(CO)C(=O)CS

| product | barrier (kJ/mol) | reaction energy (kJ/mol) |
|---|---|---|
| C[C@H]1N[C@](O)(CS)[C@]1(C)CO | 209 | +55 |
| C[C@@H](N)[C@@](C)(CO)/C(O)=C/S | 298 | +46 |
| C=O.C[C@H](C(=O)CS)[C@@H](C)N | 401 | +98 |
| C=S.C[C@@H](N)[C@](C)(C=O)CO | 483 | +140 |

Start: CC1(C)O[C@@H](N)CN[C@H]1O

| product | barrier (kJ/mol) | reaction energy (kJ/mol) |
|---|---|---|
| CC(C)(C=O)OC(N)CN | 209 | +55 |
| CC1(C)C=NCC(N)O1.O | 254 | +52 |
| CC(C)(O)C(O)NCC=N | 256 | +55 |
| CC(C)OC(N)CNC=O | 380 | -11 |

Start: COCC[C@@H](O)[C@@H](O)F

| product | barrier (kJ/mol) | reaction energy (kJ/mol) |
|---|---|---|
| COCCC(O)C=O.F | 207 | +61 |
| COCC[CH-][OH2+].O=CF | 362 | +374 |
| COCCCO.O=CF | 407 | +56 |

Start: CC[C@@]1(S)O[C@@H]1F

| product | barrier (kJ/mol) | reaction energy (kJ/mol) |
|---|---|---|
| CCC(=S)C(O)F | 124 | -70 |
| CCC(=O)C(F)S | 230 | -75 |

Start: O=C1SC(F)(Br)C1=O

| product | barrier (kJ/mol) | reaction energy (kJ/mol) |
|---|---|---|
| O=C(Br)C(=O)C(F)=S | 122 | +18 |
| O=C1SC1(F)Br.[C-]#[O+] | 167 | +69 |
| O=C1O[C@@]12S[C@@]2(F)Br | 215 | +157 |

Start: COC([O-])(/C=C\Br)OC

| product | barrier (kJ/mol) | reaction energy (kJ/mol) |
|---|---|---|
| C=CC(=O)OC.C=O.[Br-] | 87 | -163 |
| C#C.COC(=O)OC.[Br-] | 94 | -99 |
| COC1(OC)C=CO1.[Br-] | 206 | -33 |